Computed reactions and their energies (electronic energies, gas phase; reactants and products apart; closed-shell steps only; machine-learned potential)

# C[C@@H]1[C@H]2[C@H]3C[C@@H]1SN23
1. C/C=C(\S)CC1C=N1; ΔE 33.4 ± 0.6 kcal/mol

---

# CBOCCCN
1. C.NC1BOCC1; ΔE 7.8 ± 0.5 kcal/mol  (loss of methane)
2. C[BH2-]/[O+]=C/CCN; ΔE 44.0 ± 0.5 kcal/mol  ([1,3] hydrogen shift)
3. C[BH-]1CC[NH2+]CO1; ΔE 28.7 ± 0.5 kcal/mol
4. C=CCN.CBO; ΔE 14.5 ± 0.5 kcal/mol
5. C=CCOBC.N; ΔE 15.6 ± 0.5 kcal/mol  (loss of ammonia)
6. C=N.CBOCC; ΔE 21.2 ± 0.5 kcal/mol
7. CBOCC(C)N; ΔE -2.7 ± 0.5 kcal/mol

---

# C=CC1=C(C=S)SCC1
1. C/C=C1/CCSC1=C=S; ΔE 8.7 ± 0.6 kcal/mol  ([1,5] hydrogen shift)
2. C=C=C1CCS/C1=C/S; ΔE 19.5 ± 0.6 kcal/mol  ([1,5] hydrogen shift)
3. C1=C2SCC[C@@]23C[C@H]3S1; ΔE -1.7 ± 0.6 kcal/mol
4. C=C1SC=C2SCCC12; ΔE -8.6 ± 0.7 kcal/mol
5. C=CC1=CCS/C1=C/S; ΔE 6.3 ± 0.6 kcal/mol  ([1,5] hydrogen shift)
6. C=C/C(=C/C)C(=S)C=S; ΔE 23.0 ± 0.6 kcal/mol

---

# C=C1OC12CN2.S=C1CNS1
1. C=C(O)C(=N)CSC1=CNS1; ΔE -60.7 ± 0.8 kcal/mol

---

# CC[C@@H](C)C[C@@H](Br)N=S
1. C=C(C)CC.S/N=C\Br; ΔE 4.0 ± 2.1 kcal/mol
2. C=C(C)CC.S/N=C/Br; ΔE 8.6 ± 2.1 kcal/mol
3. CCC(C)C/C(Br)=N\S; ΔE -20.0 ± 2.1 kcal/mol  ([1,3] hydrogen shift)
4. CC[C@@H]1C[C@@H](Br)N(S)C1; ΔE -29.0 ± 2.1 kcal/mol

---

# C=CON=C1CCC1
1. O=CCN=C1CCC1; ΔE -36.6 ± 0.6 kcal/mol  ([1,3] shift of a group)
2. CC1ON1C1=CCC1; ΔE 14.4 ± 0.6 kcal/mol
3. C#C.O=NC1CCC1; ΔE 48.4 ± 0.6 kcal/mol  (loss of acetylene)